Calculated reactions, lowest barriers found (electronic energies, gas phase; reactants and products apart; closed-shell steps only; machine-learned potential)

Reactions of CCC1=CCC=C1C#N
1. CCC1=C(C#N)CC=C1; barrier 28.1 ± 0.6 kcal/mol   reaction energy -1.9 ± 0.6 kcal/mol  ([1,5] hydrogen shift)
2. N#CC1=CCCC12CC2; barrier 81.2 ± 2.1 kcal/mol   reaction energy 12.2 ± 0.6 kcal/mol

* * *

Reactions of C=NSCCON
1. C1NOCCSN1; barrier 44.3 ± 0.5 kcal/mol   reaction energy -13.3 ± 0.5 kcal/mol
2. C=CON.CN=S; barrier 52.5 ± 0.5 kcal/mol   reaction energy 37.3 ± 2.1 kcal/mol
3. NOC1CNSC1; barrier 90.6 ± 0.5 kcal/mol   reaction energy -15.3 ± 0.5 kcal/mol

* * *

Reactions of C=NC/C=C/C.Cc1ncnoc1=O
1. C=C[C@H](CN=C)[C@@]1(O)ON=CN=C1C; barrier 38.1 ± 1.0 kcal/mol   reaction energy -4.7 ± 1.0 kcal/mol  (addition)
2. C=C[C@H](CN=C)[C@H]1N=C(C)C(=O)ON1; barrier 39.4 ± 1.0 kcal/mol   reaction energy -8.6 ± 1.0 kcal/mol  (addition)

* * *

Reactions of CC#C[C@H]1C[C@H](N)O[C@@H]1N
1. CC#C[C@H](C=N)C[C@H](N)O; barrier 57.1 ± 0.7 kcal/mol   reaction energy 11.1 ± 0.7 kcal/mol
2. CC#C[C@@H](CC=N)[C@@H](N)O; barrier 58.5 ± 0.7 kcal/mol   reaction energy 9.1 ± 0.7 kcal/mol
3. CC=C=CCC(N)OC=N; barrier 65.5 ± 0.7 kcal/mol   reaction energy 6.4 ± 0.7 kcal/mol
4. CC#C/C(=C\N)CC(N)O; barrier 66.5 ± 0.7 kcal/mol   reaction energy 4.4 ± 0.7 kcal/mol
5. C[C@H]1C=C2C[C@H](N)O[C@@H]2N1; barrier 100.0 ± 0.8 kcal/mol   reaction energy -11.1 ± 0.7 kcal/mol

* * *

Reactions of CC(=N)C(=O)C#CS
1. CC(=[NH2+])C(=O)C#C[S-]; barrier 17.4 ± 0.6 kcal/mol   reaction energy 0.7 ± 0.6 kcal/mol  ([1,6] hydrogen shift)
2. CC#N.O=C=C=CS; barrier 37.4 ± 0.6 kcal/mol   reaction energy 4.3 ± 0.6 kcal/mol
3. CC1=N/C(=C/S)C1=O; barrier 80.9 ± 0.6 kcal/mol   reaction energy -7.9 ± 0.6 kcal/mol

* * *

Reactions of C/N=C(/C)C(C)NCF
1. C=NC(C)/C(C)=N\C.F; barrier 42.7 ± 0.6 kcal/mol   reaction energy 15.4 ± 0.6 kcal/mol  (loss of hydrogen fluoride)
2. C/C=C(\C)NC.N=CF; barrier 62.5 ± 0.6 kcal/mol   reaction energy 13.7 ± 0.6 kcal/mol
3. C=C/C(C)=N\C.NCF; barrier 77.1 ± 0.6 kcal/mol   reaction energy 15.7 ± 0.6 kcal/mol
4. C/N=C(/C)C(C)F.C=N; barrier 98.1 ± 0.6 kcal/mol   reaction energy 21.6 ± 0.6 kcal/mol

* * *

Reactions of C[C@H]1C[C@@](C)(C=O)O1
1. C=C(C)C=O.CC=O; barrier 59.2 ± 0.3 kcal/mol   reaction energy 5.1 ± 0.3 kcal/mol  (retro-[2+2] cycloaddition)
2. C=CCC(C)(O)C=O; barrier 61.7 ± 0.3 kcal/mol   reaction energy -6.5 ± 0.3 kcal/mol
3. C=C(C=O)CC(C)O; barrier 62.0 ± 0.3 kcal/mol   reaction energy -7.7 ± 0.3 kcal/mol
4. C=CC.CC(=O)C=O; barrier 62.2 ± 0.3 kcal/mol   reaction energy 9.7 ± 0.3 kcal/mol  (retro-[2+2] cycloaddition)
5. CC(=C=O)CC(C)O; barrier 73.6 ± 0.4 kcal/mol   reaction energy -5.6 ± 0.3 kcal/mol

* * *

Reactions of C[C@H]1PO[C@@H]1CF
1. C/C=C/CF.O=P; barrier 43.9 ± 0.5 kcal/mol   reaction energy 18.6 ± 0.5 kcal/mol  (retro-[2+2] cycloaddition)
2. CC=P.O=CCF; barrier 62.5 ± 0.5 kcal/mol   reaction energy 27.7 ± 0.5 kcal/mol  (retro-[2+2] cycloaddition)